Calculated reaction energies (gas phase, no zero-point energy; products apart; closed-shell steps only; machine-learned potential, ±0.6 kcal/mol)

From CCC(C)(S)NC=N

| product | reaction energy (kcal/mol) | kind |
|---|---|---|
| CCC(C)([S-])NC=[NH2+] | +9.8 | [1,5] hydrogen shift |
| CCC(C)(S)/N=C/N | -1.7 | [1,3] hydrogen shift |
| C/C=C(/C)S.N=CN | +17.2 |  |
| C=C(S)CC.N=CN | +19.8 |  |

From CO[Si](C)(C)C(C)(C)C

| product | reaction energy (kcal/mol) | kind |
|---|---|---|
| C=O.C[SiH](C)C(C)(C)C | +50.3 | loss of formaldehyde |
| C=[Si](C)OC.CC(C)C | +50.7 |  |